Calculated reactions, lowest barriers found (gas phase, no zero-point energy; relative to separate molecules; products apart, ions in contact; closed-shell steps only)

reactant: N#C/N=C\Cl.[O-]C(F)=C=[NH+]P
product: [O-]/C(F)=C(\N=C=[N+]=CCl)NP
barrier: 9 ± 1 kcal/mol
reaction energy: -24 ± 1 kcal/mol

reactant: N#C/N=C\Cl.[O-]C(F)=C=[NH+]P
product: [O-]C(F)=C=[NH+]PN=C=NCCl
barrier: 47 ± 1 kcal/mol
reaction energy: -27 ± 1 kcal/mol

reactant: C=C[SiH](N)NN
product: C=C[Si-](N)N[NH3+]
barrier: 61 ± 1 kcal/mol
reaction energy: 50 ± 1 kcal/mol

reactant: C=C[SiH](N)NN
product: C=C[Si](N)(N)N
barrier: 61 ± 1 kcal/mol
reaction energy: -61 ± 1 kcal/mol

reactant: C=C[SiH](N)NN
product: C=C[Si-](N)[NH2+]N
barrier: 72 ± 1 kcal/mol
reaction energy: 36 ± 1 kcal/mol

reactant: SC1=C=CC=CC1
product: S=C1C=CC=CC1
barrier: 19 ± 1 kcal/mol
reaction energy: -49 ± 1 kcal/mol

reactant: SC1=C=CC=CC1
product: C=C/C=C\C#CS
barrier: 28 ± 1 kcal/mol
reaction energy: -9 ± 1 kcal/mol

reactant: SC1=C=CC=CC1
product: C1=CC2=C(CC1)S2
barrier: 40 ± 1 kcal/mol
reaction energy: 1 ± 1 kcal/mol

reactant: SC1=C=CC=CC1
product: SC1C=CC#CC1
barrier: 54 ± 1 kcal/mol
reaction energy: 17 ± 1 kcal/mol

reactant: C=CCC(C)C(=O)OC
product: C=CC.C=CC(=O)OC
barrier: 57 ± 1 kcal/mol
reaction energy: 24 ± 1 kcal/mol

reactant: C=CCC(C)C(=O)OC
product: COC(=O)[C@@]1(C)C[C@@H]1C
barrier: 71 ± 1 kcal/mol
reaction energy: 2 ± 1 kcal/mol

reactant: C=CCC(C)C(=O)OC
product: CO[C@@]1(O)CC=C[C@H]1C
barrier: 73 ± 1 kcal/mol
reaction energy: 9 ± 1 kcal/mol

reactant: C=CCC(C)C(=O)OC
product: COC1=C(C)CC(C)O1
barrier: 76 ± 1 kcal/mol
reaction energy: 14 ± 1 kcal/mol

reactant: C=CCC(C)C(=O)OC
product: CO[C@@H]1OCC=C[C@H]1C
barrier: 94 ± 1 kcal/mol
reaction energy: 16 ± 1 kcal/mol

reactant: CC1(NO)BOC=CC1
product: CC(=N)C/C=C\OBO
barrier: 20 ± 1 kcal/mol
reaction energy: -67 ± 1 kcal/mol

reactant: CC1(NO)BOC=CC1
product: C=CCOB/C(C)=N/O
barrier: 57 ± 1 kcal/mol
reaction energy: 6 ± 1 kcal/mol

reactant: COCCC(=O)[NH2+]C(C)=O
product: COC/C=C(/O)[NH2+]C(C)=O
barrier: 78 ± 1 kcal/mol
reaction energy: 8 ± 1 kcal/mol

reactant: CC(C)(N)N(N)CCl
product: CC(C)=N.NNCCl
barrier: 62 ± 1 kcal/mol
reaction energy: 17 ± 1 kcal/mol

reactant: CC(C)(N)N(N)CCl
product: CC(C)(N)N([NH3+])[CH-]Cl
barrier: 64 ± 1 kcal/mol
reaction energy: 61 ± 1 kcal/mol

reactant: CC(C)(N)N(N)CCl
product: C=C(C)N.NNCCl
barrier: 74 ± 1 kcal/mol
reaction energy: 21 ± 1 kcal/mol

reactant: CC(C)(N)N(N)CCl
product: CC(C)(N)/N=C/Cl.N
barrier: 78 ± 1 kcal/mol
reaction energy: -7 ± 1 kcal/mol

reactant: CC(C)(N)N(N)CCl
product: C=C(C)N(N)CCl.N
barrier: 82 ± 1 kcal/mol
reaction energy: 16 ± 1 kcal/mol

reactant: CC(C)(N)N(N)CCl
product: CC(C)(N)[NH+](N)[CH-]Cl
barrier: 84 ± 1 kcal/mol
reaction energy: 58 ± 1 kcal/mol

reactant: CC(C)(N)N(N)CCl
product: C.CC(=N)N(N)CCl
barrier: 93 ± 1 kcal/mol
reaction energy: 8 ± 1 kcal/mol

reactant: CCOCl.Oc1nnc(O)[nH]1
product: CCO.O=C1N=NC(O)=[NH+]1.[Cl-]
barrier: 31 ± 2 kcal/mol
reaction energy: 9 ± 2 kcal/mol